Lowest calculated barriers found (gas phase, electronic energies; closed-shell steps only)

product, barrier, reaction energy (kcal/mol)

**CC(=N/S)/C(O)=C/ON**
C/C(=N/S)C(=O)CON	68.9 ± 0.7	-6.6 ± 0.6
C/C(=N/S)[C@H](O)[C@@H]1NO1	84.6 ± 0.7	1.7 ± 0.6


**C[C@H]1C[Si@@H](F)COC1=O**
C[C@H]1C[Si@@](C)(F)OC1=O	59.9 ± 0.7	-53.2 ± 0.6
C=C(C)C(=O)OC[SiH2]F	64.7 ± 0.6	19.4 ± 0.6
C[C@H](C=O)C[Si@@]1(F)CO1	68.4 ± 0.6	9.0 ± 0.6
C[C@H](C=O)C[Si@@H](F)C=O	73.7 ± 0.6	22.3 ± 0.6
CC(=C=O)C[SiH](F)CO	75.7 ± 0.6	31.0 ± 0.6
C[C@H]1[C@@H]2[Si@@H](F)CO[C@]12O	85.8 ± 0.6	32.0 ± 0.6
C=[Si](F)CC(C)C(=O)O	87.2 ± 0.6	21.8 ± 0.6


**C[C@H](F)SC[BH2-][O+]1C[C@@H](C)[C@@H]1P**
CC(C)[C@H](P)OBCS[C@H](C)F	54.9 ± 0.9	-52.5 ± 0.8


**C=C(C)C(=C)C#CC**
CC#CC1=C(C)CC1	43.6 ± 0.3	5.8 ± 0.3